Calculated reactions (electronic energies, gas phase; relative to separate molecules; closed-shell steps only; machine-learned potential)

From COCC(C)C.OC(=C=S)CF
- COC(O)(CF)C(=S)CC(C)C: Ea = 67.3 ± 2.2 kcal/mol


From C=N[C@@H]1C[C@H](O)C[C@H]1C
- C[C@@H]1C[C@@H]2C[C@H]1NCO2: Ea = 56.0 ± 0.6 kcal/mol
- C=CCC(O)C/C=N/C: Ea = 57.8 ± 0.6 kcal/mol
- C/C=C\C(O)C/C=N\C: Ea = 69.6 ± 2.1 kcal/mol
- C=N[C@@H]1C=CC[C@H]1C.O: Ea = 70.4 ± 0.6 kcal/mol  (loss of water)
- C=N[C@H](C)[C@H](C)CC=O: Ea = 86.6 ± 0.7 kcal/mol


From COC1(C)COCCP1
- CC1=PCCOC1.CO: Ea = 52.5 ± 0.6 kcal/mol  (loss of methanol)
- CO/C(C)=C\OCCP: Ea = 74.3 ± 2.1 kcal/mol
- C=CPC(C)(CO)OC: Ea = 78.0 ± 0.6 kcal/mol
- C=O.CC1COCCP1: Ea = 82.6 ± 2.1 kcal/mol  (loss of formaldehyde)
- C.COC1=PCCOC1: Ea = 89.3 ± 2.1 kcal/mol  (loss of methane)
- COCC/P=C(/C)OC: Ea = 96.0 ± 0.7 kcal/mol
- CC1(CO)OCCCP1: Ea = 106.2 ± 2.1 kcal/mol


From C/C=C/OBr
- CC(Br)C=O: Ea = 16.3 ± 2.0 kcal/mol  ([1,3] shift of a group)


From CC/C(C)=C(/C)CON
- C=C(C)C(C)CC.N=O: Ea = 45.6 ± 0.6 kcal/mol


From CC(=O)C(C)(O)S[SiH3]
- CC(=O)C(C)=S.O[SiH3]: Ea = 25.2 ± 0.6 kcal/mol
- C/C(O)=C(\C)O.[SiH2]=S: Ea = 46.1 ± 0.6 kcal/mol
- C[C@@H]1O[SiH2]S[C@@]1(C)O: Ea = 46.4 ± 0.6 kcal/mol
- C/C(O)=C(/C)O.[SiH2]=S: Ea = 48.5 ± 0.6 kcal/mol
- C=C(O)C(C)=O.[SiH3]S: Ea = 51.0 ± 0.6 kcal/mol


From O=C1COC=NC1(F)Cl
- O=C(Cl)C1(F)COC=N1: Ea = 51.6 ± 0.6 kcal/mol
- C=C=O.O=C/N=C(/F)Cl: Ea = 66.6 ± 0.7 kcal/mol  (retro-[4+2] cycloaddition)
- OC1=COC=NC1(F)Cl: Ea = 68.9 ± 0.6 kcal/mol  ([1,3] hydrogen shift)
- O=C/N=C(/F)C(=O)CCl: Ea = 70.6 ± 0.6 kcal/mol
- [C-]#[N+]C(F)(Cl)C(=O)CO: Ea = 76.3 ± 0.6 kcal/mol
- O=C/N=C(/Cl)C(=O)CF: Ea = 85.0 ± 0.6 kcal/mol
- C=NC(F)(Cl)C(=O)C=O: Ea = 92.3 ± 0.7 kcal/mol


From C#CC(S)NC.CC1=CC(S)O1
- C=C1O[C@@H](S)[C@@H]1C(=C)[C@H](S)NC: Ea = 35.1 ± 0.8 kcal/mol  (addition)


From CCOOC(=O)OC
- CC=O.COC(=O)O: Ea = 34.2 ± 0.3 kcal/mol  (loss of acetaldehyde)
- COCOC(=O)OC: Ea = 63.5 ± 0.3 kcal/mol


From FC1CN=NS1
- C=C(F)S.N#N: Ea = 26.6 ± 0.4 kcal/mol  (loss of nitrogen)
- FC1CS1.N#N: Ea = 41.5 ± 2.1 kcal/mol  (loss of nitrogen)
- F.c1csnn1: Ea = 49.2 ± 0.4 kcal/mol  (loss of hydrogen fluoride)
- FC1C=NN=[SH]1: Ea = 56.2 ± 0.4 kcal/mol  ([1,4] hydrogen shift)


From C/N=C(/B(N)O)C(C)SC
- C=N/C(=C/C)B(N)O.CS: Ea = 52.8 ± 0.7 kcal/mol  (loss of methanethiol)
- C/N=C\C(C)SC.N=BO: Ea = 57.6 ± 0.7 kcal/mol
- CCSC.C[N+]#CB(N)[O-]: Ea = 69.5 ± 0.7 kcal/mol
- CS[C@@]1(C)[C@@H](B(N)O)N1C: Ea = 73.2 ± 0.7 kcal/mol
- C.C=N/C(=C/SC)B(N)O: Ea = 73.9 ± 0.7 kcal/mol  (loss of methane)


From O=C=NC1=CC1
- C=C[C]N=C=O: Ea = 32.1 ± 0.5 kcal/mol  (ring opening)
- O=C1CC=C=N1: Ea = 46.0 ± 0.4 kcal/mol  ([1,3] shift of a group)
- O=CN=C1C=C1: Ea = 65.2 ± 0.4 kcal/mol  ([1,5] hydrogen shift)
- C#CCOC#N: Ea = 65.5 ± 0.4 kcal/mol
- N#COC1=CC1: Ea = 94.2 ± 0.5 kcal/mol  ([1,3] shift of a group)